Calculated reactions, lowest barriers found (gas phase, no zero-point energy; ±0.019 eV)

CC1=N[C]OC1
* [C-]#[N+]C(C)C=O, barrier 1.54 eV, energy change -1.14 eV
* CC1=N[C@H]2O[C@@H]12, barrier 2.74 eV, energy change 0.54 eV